[R]CC(O)[Si](C)(C)C: calculated barriers for 6 substituents R (gas phase, electronic energies; products apart; closed-shell steps only; lowest routes found; ±0.7 kcal/mol)

R = ethyl: CCCC(O)[Si](C)(C)C → C=[Si](C)C.CCCCO

| R | barrier (kcal/mol) | reaction energy (kcal/mol) |
|---|---|---|
| hydroxymethyl | 95 | 50 |
| acetyl | 97 | 50 |
| chloro | 94 | 51 |
| fluoro | 95 | 51 |
| dimethylamino | 91 | 50 |
| ethyl | 96 | 49 |